Easiest reactions found, calculated (gas phase, no zero-point energy; relative to separate molecules; products apart, ions in contact; closed-shell steps only)

product, barrier, reaction energy (kcal/mol)

# CSC(O)(N=C=C=O)C(N)=O
CSC(=O)C(N)=O.N#CC=O	16.4 ± 0.8	-29.9 ± 0.8
CS.NC(=O)C(=O)N=C=C=O	47.0 ± 0.8	14.9 ± 0.8
CS/C(O)=N/C=C=O.N=C=O	52.0 ± 0.8	-12.2 ± 0.8
CSC(O)(N=C=C=O)C(=N)O	52.7 ± 0.8	17.7 ± 0.8
CSC1(O)N=CC(=O)NC1=O	63.9 ± 0.8	-50.8 ± 0.8


# CNC1=C(C)SNC1
CNC1(C(C)=S)CN1	51.7 ± 2.1	11.2 ± 0.6
CNC1CN=S=C1C	57.2 ± 0.6	22.0 ± 0.6


# C=N[C@H](C)[C@H](O)N=O
C/C=N/CO/N=C\O	24.5 ± 0.6	-16.6 ± 0.6
C=CN=C.O/C=N\O	41.8 ± 0.6	4.0 ± 0.6
C=[N+]=C(C)C(O)N[O-]	44.4 ± 0.6	26.7 ± 2.1
C[C@H]1NCO[C@@H]1N=O	45.8 ± 0.7	-6.9 ± 0.6
C/C=N/C.O=CN=O	50.8 ± 0.6	20.2 ± 2.1


# C=C(NC(=O)OC)C(C)C
COC(=O)/N=C(/C)C(C)C	67.7 ± 0.7	1.9 ± 0.7
C#CC(C)C.COC(=N)O	74.0 ± 0.7	51.2 ± 0.7
COC(=O)/N=C(\C)C(C)C	79.6 ± 0.7	1.7 ± 0.7
COC1N=C(C(C)C)CO1	110.9 ± 2.1	19.9 ± 0.7


# C/N=c1\[nH]onc1C.ClC#CC1NN1
C=C1/C(=N/C)NON1/C(=C/Cl)C1NN1	37.6 ± 1.0	-19.3 ± 1.0
C=NC1(/C(=C/Cl)C2NN2)NON=C1C	38.5 ± 1.0	-33.0 ± 1.0


# CC(C)(C)CC([O-])F
CC(C)(C)CC=O.[F-]	6.0 ± 0.6	-0.5 ± 0.6
CC(C)(C)[CH-]C(O)F	48.2 ± 0.6	34.9 ± 0.6


# C#CO/C(N)=C/CC
C=C=O.CCC=C=N	28.9 ± 0.6	-12.3 ± 0.6
C=C=O.CCC#CN	38.2 ± 0.6	-1.1 ± 0.6
C#CC(CC)C(N)=O	45.6 ± 0.6	-46.7 ± 0.6
C=C1OC1(N)/C=C/C	61.1 ± 0.6	-19.8 ± 0.6


# C/C(=C(/Cl)[C@H](C)O)[C@H](C)O
C=C(/C(Cl)=C\C)C(C)O.O	69.6 ± 0.7	13.7 ± 0.7
C=C/C(Cl)=C(\C)C(C)O.O	75.5 ± 0.7	13.5 ± 0.7
C[C@H](O)[C@@H](Cl)[C@@]1(C)O[C@H]1C	75.8 ± 0.7	8.1 ± 0.7
C=C/C(C)=C(\Cl)C(C)O.O	76.5 ± 0.7	11.2 ± 0.7
C/C=C(Cl)\C(C)=C(\C)O.O	80.2 ± 0.7	4.8 ± 0.7
C/C(=C/Cl)C(C)O.CC=O	84.8 ± 0.7	14.5 ± 0.7
C/C=C(/Cl)C(C)O.CC=O	89.4 ± 0.7	14.5 ± 0.7